Easiest reactions found, calculated (electronic energies, gas phase; reactants and products apart; ±0.5 kcal/mol)

# CS.O=C(F)CF

| product | barrier (kcal/mol) | reaction energy (kcal/mol) | kind |
|---|---|---|---|
| CSC(=O)CF.F | 31.9 | -6.7 |  |
| CSC(O)(F)CF | 38.1 | -6.3 | addition |
| F.O=C(CF)CS | 65.9 | 0.8 |  |
| OC(F)(CF)CS | 81.7 | -11.0 | addition |